Isomers, calculated energies in kcal/mol (gas phase, electronic energies; best shapes found; ±0.7 kcal/mol)

| isomer | energy |
|---|---|
| C=CC/C(F)=C(/C)C=C=N | 0.0 |
| C=CC/C(F)=C(/C)C#CN | 10.7 |
| CC1=C=C(N)C[C@H]2C[C@@]12F | 13.2 |

| isomer | energy |
|---|---|
| CC(CBr)C(F)(F)F | 0.0 |
| CCC(Br)C(F)(F)F | 2.8 |
| CCC(F)C(F)(F)Br | 16.6 |

| isomer | energy |
|---|---|
| CP(C)(=O)[C@H]1C[C@@H](Br)CO1 | 0.0 |
| CP(C)(=O)/C=C/C(Br)CO | 6.4 |
| C=C(Br)CC(O)P(C)(C)=O | 8.3 |
| CP(C)(O)=CCC(Br)C=O | 29.9 |
| CP(C)(O)=C1CC(Br)CO1 | 41.6 |
| CP1(C)(O)C2CC(Br)C1O2 | 48.0 |
| CP1(C)=COCC(Br)CO1 | 53.2 |

| isomer | energy |
|---|---|
| CC(=S)[C@H](CC#N)[C@@H](C)N | 0.0 |
| C=C=NS/C(C)=C/C(C)N | 38.0 |
| C=C=NS/C(C)=[C-]/C(C)[NH3+] | 103.6 |